Computed reactions, easiest found (gas phase, no zero-point energy; reactants and products apart; machine-learned potential, ±3 kJ/mol)

From C#[N+][O-].C=C(C)C(C)=C=O

| product | barrier (kJ/mol) | reaction energy (kJ/mol) |
|---|---|---|
| CC(=C=O)C1(C)C=NOC1 | 74 | -162 |
| [C-]#[N+]OC(=O)C(C)=C(C)C | 122 | -72 |
| C=NO/C=C(\C)C(C)=C=O | 166 | -95 |
| C#N.C=C(C)C(C)=C=[O+][O-] | 311 | 276 |
| C=C(C)O/N=C\OC#CC | 412 | 71 |